Calculated start, saddle point and product (gas phase, no zero-point energy; from a machine-learned potential, ±5 kJ/mol)

C[C@H]1C=CCC[C@H]1[C@H]1CO1 → CC(=O)[C@@H]1CCC=C[C@@H]1C

24
reactant, positions in Å
C -0.70 -2.06 0.45
C -0.34 -1.64 -0.77
C -0.32 -0.19 -1.19
C -0.38 0.74 0.03
C -1.47 0.26 0.99
C -1.16 -1.13 1.53
C 0.87 0.09 -2.10
C 0.95 0.81 0.74
C 1.83 1.96 0.61
O 1.03 1.80 1.78
H -0.67 -3.12 0.67
H -0.04 -2.36 -1.51
H -1.23 -0.00 -1.78
H -0.62 1.75 -0.31
H -1.58 0.97 1.81
H -2.42 0.24 0.45
H -0.39 -1.07 2.31
H -2.04 -1.54 2.02
H 0.89 1.14 -2.41
H 1.81 -0.13 -1.59
H 0.83 -0.53 -2.99
H 1.40 -0.14 1.01
H 1.53 2.78 -0.03
H 2.90 1.85 0.77

24
transition state, 265 kJ/mol above the reactant
C -0.57 -1.95 0.63
C -0.17 -1.60 -0.59
C -0.29 -0.20 -1.14
C -0.45 0.81 -0.00
C -1.56 0.33 0.92
C -1.22 -1.00 1.59
C 0.84 0.08 -2.13
C 0.85 1.04 0.85
C 1.96 1.78 0.22
O 0.65 1.42 2.11
H -0.42 -2.97 0.96
H 0.28 -2.34 -1.24
H -1.23 -0.14 -1.71
H -0.72 1.78 -0.42
H -1.77 1.08 1.68
H -2.46 0.21 0.31
H -0.56 -0.83 2.44
H -2.13 -1.46 1.99
H 0.83 1.12 -2.46
H 1.81 -0.15 -1.70
H 0.72 -0.55 -3.01
H 1.34 0.04 0.95
H 2.29 2.69 0.72
H 2.66 1.29 -0.44

24
product, -108 kJ/mol relative to the reactant
C -1.06 -1.86 0.87
C -0.56 -1.76 -0.36
C -0.32 -0.45 -1.06
C -0.27 0.73 -0.07
C -1.42 0.62 0.93
C -1.42 -0.69 1.72
C 0.91 -0.53 -1.97
C 1.08 0.83 0.62
C 2.00 1.94 0.15
O 1.41 0.08 1.51
H -1.19 -2.85 1.31
H -0.30 -2.65 -0.91
H -1.19 -0.26 -1.71
H -0.40 1.65 -0.65
H -1.41 1.47 1.61
H -2.35 0.69 0.36
H -0.72 -0.63 2.55
H -2.41 -0.84 2.16
H 1.04 0.40 -2.53
H 1.81 -0.71 -1.39
H 0.80 -1.34 -2.68
H 2.94 1.89 0.69
H 1.52 2.90 0.31
H 2.17 1.84 -0.93

Changing bonds at start, saddle and product (Å; atoms numbered as listed): C8-H22 1.09, 1.13, 2.14; C9-O10 1.43, 2.33, 2.38; C9-H22 2.18, 1.99, 1.09